Computed reactions and barriers (gas phase, no zero-point energy; products apart; machine-learned potential, ±0.6 kcal/mol)

C/C(=[CH:1]/C)[P:2](C)[CH:3]=O>>C/C([CH:1](C)[CH:3]=O)=[P:2]\C
broken P2–C3; formed C1–C3
Ea = 40.8 kcal/mol, energy change 0.9 kcal/mol

CP(/[C:2](C)=C\[CH3:1])[CH:3]=[O:4]>>CP1[C@@:2](C)(C=[CH2:1])[C@H:3]1[OH:4]
broken C1–H5; formed C2–C3, O4–H5
Ea = 41.9 kcal/mol, energy change 12.4 kcal/mol

C/C(=C/[CH3:1])[P:2](C)[CH:3]=O>>C/C(C=[CH2:1])=[P:2]\C.O=[CH2:3]
broken C1–H4, P2–C3; formed C3–H4
Ea = 52.8 kcal/mol, energy change 29.2 kcal/mol

CP(/C(=[CH:1]\C)[CH3:2])[CH:3]=[O:4]>>CP1C(=[CH2:2])[CH:1](C)[O:4][CH2:3]1
broken C2–H5; formed C1–O4, C3–H5
Ea = 73.2 kcal/mol, energy change -0.8 kcal/mol

C/C(=C/[CH3:1])P(C)[CH:2]=[O:3]>>CC1=C[CH2:1][CH:2]([OH:3])P1C
broken C1–H4; formed C1–C2, O3–H4
Ea = 77.9 kcal/mol, energy change -9.5 kcal/mol